Lowest calculated barriers found (gas phase, electronic energies; relative to the pair in contact; products in contact; machine-learned potential)

Reactions of O.[CH-]=C=CC=N

| product | reaction energy (kcal/mol) | barrier (kcal/mol) |
|---|---|---|
| C=C(O)/C=C/[NH-] | -15.7 ± 0.4 | 29.6 ± 0.4 |
| [CH-]=C(O)CC=N | 17.1 ± 0.4 | 36.3 ± 0.4 |

* * *

Reactions of C#C/C=C(/[O-])Cl.F

| product | reaction energy (kcal/mol) | barrier (kcal/mol) |
|---|---|---|
| [CH-]=C(F)CC(=O)Cl | 33.0 ± 0.5 | 39.1 ± 0.5 |

* * *

Reactions of CC(=O)NC(F)F.CC(=O)[O-]

| product | reaction energy (kcal/mol) | barrier (kcal/mol) |
|---|---|---|
| C/C([O-])=N/C(F)F.CC(=O)O | 0.3 ± 0.8 | 1.4 ± 0.8 |
| CC(=N)[O-].CC(=O)OC(F)F | 37.4 ± 0.8 | 94.1 ± 0.8 |

* * *

Reactions of C=CCC(N)=O.CC(=O)[O-]

| product | reaction energy (kcal/mol) | barrier (kcal/mol) |
|---|---|---|
| C=CCC(=N)[O-].CC(=O)O | 10.6 ± 0.7 | 10.9 ± 0.7 |
| C=CC.CC(=O)O.N#C[O-] | 7.1 ± 0.7 | 63.0 ± 0.7 |

* * *

Reactions of CC(=O)[O-].N#CCCC(N)=O

| product | reaction energy (kcal/mol) | barrier (kcal/mol) |
|---|---|---|
| CC(=O)O.N#CCCC(=N)[O-] | 9.5 ± 0.8 | 12.3 ± 0.8 |
| CC(=O)OCCC(N)=O.[C-]#N | 21.0 ± 0.8 | 91.2 ± 0.8 |
| C=C(N)[O-].CC(=O)OCC#N | 56.3 ± 0.8 | 93.9 ± 2.1 |

* * *

Reactions of CC(=O)[O-].NC(=O)CCl

| product | reaction energy (kcal/mol) | barrier (kcal/mol) |
|---|---|---|
| CC(=O)O.N=C([O-])CCl | 6.9 ± 0.6 | 8.2 ± 0.6 |
| C.N=C([O-])CCl.O=C=O | 21.2 ± 0.6 | 59.0 ± 0.6 |

* * *

Reactions of CC#[O+].CC(=O)NC(F)(F)F

| product | reaction energy (kcal/mol) | barrier (kcal/mol) |
|---|---|---|
| CC(=O)O/C(C)=[NH+]\C(F)(F)F | -4.7 ± 0.8 | 2.3 ± 0.8 |
| CC(=O)F.CC(=O)[NH+]=C(F)F | 12.5 ± 0.8 | 27.1 ± 0.8 |

* * *

Reactions of CC#[O+].N#CCCC(N)=O

| product | reaction energy (kcal/mol) | barrier (kcal/mol) |
|---|---|---|
| CC(=O)[N+]#CCCC(N)=O | 1.2 ± 0.7 | 2.0 ± 0.7 |